Calculated reactions, lowest barriers found (gas phase, no zero-point energy; reactants and products apart; closed-shell steps only)

# CNO[C@@](C)(N)[C@@H](C)F
- C=N.C[C@@H](F)[C@](C)(N)O: ΔE = -18.6 ± 0.6 kcal/mol, barrier 58.8 ± 0.6 kcal/mol
- C=C(ONC)C(C)F.N: ΔE = +22.6 ± 0.6 kcal/mol, barrier 73.4 ± 0.6 kcal/mol
- CNO[C@@H](CN)[C@@H](C)F: ΔE = +10.2 ± 0.6 kcal/mol, barrier 123.5 ± 0.7 kcal/mol

# COCC1CC(=O)NC1=O
- COCC1CC(O)=NC1=O: ΔE = +16.2 ± 0.7 kcal/mol, barrier 53.9 ± 0.7 kcal/mol
- COCC1CC(=O)N=C1O: ΔE = +17.2 ± 0.7 kcal/mol, barrier 55.6 ± 0.7 kcal/mol
- COCC(C=C=O)C(N)=O: ΔE = +32.5 ± 0.7 kcal/mol, barrier 80.1 ± 0.7 kcal/mol
- COCC1C=C(O)NC1=O: ΔE = +25.7 ± 0.7 kcal/mol, barrier 81.0 ± 0.7 kcal/mol
- COCC1=C(O)NC(=O)C1: ΔE = +21.8 ± 0.7 kcal/mol, barrier 84.3 ± 0.7 kcal/mol
- COCC(=C=O)CC(N)=O: ΔE = +32.9 ± 0.7 kcal/mol, barrier 90.2 ± 0.7 kcal/mol
- COCC1CC(=N)OC1=O: ΔE = +19.2 ± 0.7 kcal/mol, barrier 94.6 ± 0.7 kcal/mol
- COCC(C)C(=O)N=C=O: ΔE = +19.5 ± 0.7 kcal/mol, barrier 111.3 ± 0.7 kcal/mol
- COCCCC(=O)N=C=O: ΔE = +20.6 ± 0.7 kcal/mol, barrier 111.5 ± 0.7 kcal/mol

# C=CC(C)(C#COC)OC
- C=CC(C)=C=COC.C=O: ΔE = -2.4 ± 0.5 kcal/mol, barrier 43.6 ± 0.4 kcal/mol
- C#C.COC=C=C(C)OC: ΔE = +28.3 ± 0.4 kcal/mol, barrier 67.9 ± 0.4 kcal/mol

# CC(=N)[C@@H](C)O[C@]1(O)OCS1
- CC(=N)C(C)OC(=O)OCS: ΔE = -25.7 ± 0.8 kcal/mol, barrier 21.8 ± 0.8 kcal/mol
- C=S.CC(=N)C(C)OC(=O)O: ΔE = -8.3 ± 0.8 kcal/mol, barrier 23.5 ± 0.8 kcal/mol
- C=O.CC(=N)C(C)OC(O)=S: ΔE = +2.3 ± 0.8 kcal/mol, barrier 36.8 ± 0.8 kcal/mol

# O=C=NCNC=O
- C=NC(=O)OC=N: ΔE = +25.3 ± 0.5 kcal/mol, barrier 42.6 ± 0.5 kcal/mol
- C=NC=O.N=C=O: ΔE = +27.9 ± 0.5 kcal/mol, barrier 57.9 ± 0.5 kcal/mol
- N=COCN=C=O: ΔE = +14.2 ± 0.5 kcal/mol, barrier 69.3 ± 0.5 kcal/mol
- O=C=[NH+]C/N=C\[O-]: ΔE = +69.0 ± 0.5 kcal/mol, barrier 70.5 ± 0.5 kcal/mol
- NCN=C=O.[C-]#[O+]: ΔE = +12.4 ± 0.5 kcal/mol, barrier 86.6 ± 0.5 kcal/mol
- O=CN1CN=C1O: ΔE = +29.8 ± 0.5 kcal/mol, barrier 89.0 ± 0.5 kcal/mol

# CS[C@@]1(Br)C[C@@H]1CBr
- Br.CSC1=CC1CBr: ΔE = +39.9 ± 0.6 kcal/mol, barrier 47.9 ± 0.6 kcal/mol
- CS/C(=C/CBr)CBr: ΔE = -6.2 ± 0.6 kcal/mol, barrier 52.6 ± 2.1 kcal/mol
- CS[C@]1(Br)C[C@@H](Br)C1: ΔE = -5.0 ± 0.6 kcal/mol, barrier 56.5 ± 2.1 kcal/mol
- Br.C=C1CC1(Br)SC: ΔE = +32.3 ± 0.6 kcal/mol, barrier 69.2 ± 0.6 kcal/mol
- BrCC1C=C1Br.CS: ΔE = +50.8 ± 0.6 kcal/mol, barrier 87.7 ± 0.6 kcal/mol

# BC(O)=C=NC.N=C(S)NCN
- CN1[BH2-]C(O)/C1=[NH+]/C(=S)NCN: ΔE = -47.0 ± 0.8 kcal/mol, barrier 15.8 ± 0.9 kcal/mol

# C/C(O)=C(\O)N(C)N
- C/N=C(/O)C(C)=O.N: ΔE = -25.9 ± 0.6 kcal/mol, barrier 31.3 ± 0.6 kcal/mol
- CC(O)/C(O)=[N+](/C)[NH-]: ΔE = +13.3 ± 0.6 kcal/mol, barrier 49.2 ± 0.6 kcal/mol
- C.CC(=O)/C(O)=N/N: ΔE = -11.0 ± 0.6 kcal/mol, barrier 55.3 ± 2.1 kcal/mol
- C=C=C(O)N(C)N.O: ΔE = +30.6 ± 0.6 kcal/mol, barrier 85.4 ± 0.6 kcal/mol